Easiest reactions found, calculated (gas phase, electronic energies; products apart; closed-shell steps only; from a machine-learned potential)

C=C(CC#N)CO/C=C/OC(C)=O

| product | barrier (kcal/mol) | reaction energy (kcal/mol) | kind |
|---|---|---|---|
| C=C(CC#N)CC(C=O)OC(C)=O | 32 ± 1 | -22 ± 1 | [3,3] sigmatropic shift |

CC=C=C(Cl)SCO

| product | barrier (kcal/mol) | reaction energy (kcal/mol) | kind |
|---|---|---|---|
| C/C=C/C(=S)Cl.C=O | 30 ± 1 | -4 ± 1 | loss of formaldehyde |
| C/C=C\C(=S)Cl.C=O | 30 ± 1 | 0 ± 1 | loss of formaldehyde |
| CCC#CCl.OC=S | 43 ± 1 | 13 ± 1 |  |
| C=CC#CSCO.Cl | 50 ± 1 | 15 ± 1 | loss of hydrogen chloride |
| C=O.CC=C=C(S)Cl | 55 ± 1 | 20 ± 1 | loss of formaldehyde |
| CCC1=C(Cl)SCO1 | 64 ± 1 | -25 ± 1 |  |

CCOP1CC(C)C(=O)O1

| product | barrier (kcal/mol) | reaction energy (kcal/mol) | kind |
|---|---|---|---|
| C=C.CC1CP(O)OC1=O | 66 ± 1 | 18 ± 1 | loss of ethylene |
| CCOP(O)CC(C)=C=O | 70 ± 1 | 31 ± 1 |  |
| CCOP1CC(C)=C(O)O1 | 80 ± 1 | 22 ± 1 | [1,3] hydrogen shift |
| CCO/P=C/C(C)C(=O)O | 103 ± 1 | 34 ± 1 |  |

C=COCC(=C)P(C)C

| product | barrier (kcal/mol) | reaction energy (kcal/mol) | kind |
|---|---|---|---|
| C=C(CCC=O)P(C)C | 32 ± 1 | -17 ± 1 | [3,3] sigmatropic shift |
| C=C(C)P(C)C.C=C=O | 51 ± 1 | 3 ± 1 | loss of ketene |
| C=C([CH-]/[O+]=C\C)P(C)C | 56 ± 1 | 37 ± 1 | [1,4] hydrogen shift |
| C#C.C=C(CO)P(C)C | 84 ± 1 | 34 ± 1 | loss of acetylene |
| CC1C=C(P(C)C)CO1 | 88 ± 1 | -20 ± 1 |  |
| CP(C)C1(C)C=COC1 | 92 ± 1 | -19 ± 1 |  |

C=C1[C@H]2C[C@H]2C[C@@]1(F)P

| product | barrier (kcal/mol) | reaction energy (kcal/mol) | kind |
|---|---|---|---|
| C=C1CC(=C)C(F)(P)C1 | 60 ± 1 | -6 ± 1 |  |

C=COCC(=C)C(F)(F)F

| product | barrier (kcal/mol) | reaction energy (kcal/mol) | kind |
|---|---|---|---|
| C=C(CCC=O)C(F)(F)F | 31 ± 1 | -18 ± 1 | [3,3] sigmatropic shift |
| C=C([CH-]/[O+]=C\C)C(F)(F)F | 56 ± 1 | 42 ± 1 | [1,4] hydrogen shift |
| CC1C=C(C(F)(F)F)CO1 | 86 ± 1 | -18 ± 1 |  |

C=C1CCC(=S)C1=O

| product | barrier (kcal/mol) | reaction energy (kcal/mol) | kind |
|---|---|---|---|
| C=C1CSC(=C)C1=O | 64 ± 2 | -3 ± 1 | [3,3] sigmatropic shift |
| C[C@]12C[C@H]1C(=S)C2=O | 83 ± 2 | 22 ± 1 |  |
| CC(=C=O)CC=C=S | 84 ± 2 | 23 ± 1 |  |
| C=C1CC=C([S-])C1=[OH+] | 99 ± 2 | 9 ± 1 | [1,4] hydrogen shift |

C#CCC(=C)COC=C

| product | barrier (kcal/mol) | reaction energy (kcal/mol) | kind |
|---|---|---|---|
| C#CCC(=C)CCC=O | 33 ± 1 | -17 ± 1 | [3,3] sigmatropic shift |
| C=COCC1=CC=CC1 | 69 ± 1 | -34 ± 1 |  |
| C=COCC(=C)C1C=C1 | 74 ± 1 | 20 ± 1 |  |